[R]C#C with acetaldehyde enolate (addition): calculated barriers against R (gas phase, electronic energies; relative to the pair in contact; lowest routes found)

R = 2-thienyl: C#Cc1cccs1.C=C[O-] → [CH-]=C(OC=C)c1cccs1

| R | barrier (kcal/mol) | reaction energy (kcal/mol) |
|---|---|---|
| 2-thienyl | 15.6 ± 0.7 | 11.1 ± 0.7 |
| trifluoromethyl | 16.1 ± 0.6 | 10.7 ± 0.7 |
| cyanomethyl | 19.5 ± 0.6 | 16.3 ± 0.6 |
| dimethylphosphino | 20.1 ± 0.6 | 19.2 ± 0.6 |
| hydroxymethyl | 22.3 ± 0.3 | 21.9 ± 0.3 |
| isopropenyl | 23.1 ± 0.3 | 15.6 ± 0.3 |
| benzyl | 23.2 ± 0.5 | 17.7 ± 0.5 |
| propynyl | 27.2 ± 0.3 | 22.6 ± 0.4 |